Lowest calculated barriers found (gas phase, electronic energies; products apart; closed-shell steps only)

product, barrier, reaction energy (kJ/mol)

N=CC1COCCO1
N/C=C\COCC=O	250 ± 2	15 ± 2
C=C(C=N)OCCO	347 ± 2	22 ± 2
N=C/C=C/OCCO	354 ± 2	27 ± 2
C=COCC(O)C=N	367 ± 2	30 ± 2
N=C=CCOCCO	372 ± 2	72 ± 2
N/C=C1\COCCO1	385 ± 3	16 ± 2
CCOC(C=N)C=O	395 ± 9	11 ± 2
C#N.C1COCCO1	408 ± 2	44 ± 2

---

CC(=O)C1CC1=[N+](C)C
CC(=[OH+])C1C=C1N(C)C	118 ± 3	113 ± 3
C=C(O)C1CC1=[N+](C)C	296 ± 3	34 ± 3
C=C1CCC(=[N+](C)C)O1	388 ± 3	-127 ± 3
CC1C=CC(=[N+](C)C)O1	427 ± 3	-154 ± 3

---

C[C@]12CC[C@@]1(Cl)N2
CC1=[NH+][C-](Cl)CC1	171 ± 9	12 ± 2
C=C1CCC1(N)Cl	267 ± 2	-53 ± 2
CCC1(Cl)N=C1C	285 ± 9	-21 ± 2
CC1(N)CC=C1Cl	300 ± 2	-37 ± 2

---

CCC1=C=C(N)SCC1C
CCC1=CC(=N)SCC1C	117 ± 3	-158 ± 3
C=CC.CCC#CC(N)=S	164 ± 3	52 ± 3
C/C=C(\C#CN)CC.C=S	178 ± 3	138 ± 3
CCC(=C=CN)C(C)C=S	281 ± 3	24 ± 3

---

NN1CCOC1(N)O
NC(=O)N(N)CCO	150 ± 2	-63 ± 2
N=C1OCCN1N.O	154 ± 2	24 ± 2
O.[NH-]N1CCOC1=[NH2+]	155 ± 2	151 ± 2
N=C(O)N(N)CCO	194 ± 2	11 ± 2

---

CC[C@](C)(S)[C@H](C)N
CC/C(C)=C(\C)N.S	280 ± 2	68 ± 2
CC.CC(=S)C(C)N	306 ± 2	73 ± 2
CCC(C)=S.CCN	422 ± 2	84 ± 2
CC=N.CCC(C)S	425 ± 2	78 ± 2

---

C#CC(C)(C#N)C1CC1
C1=CC1.C=C=C(C)C#N	292 ± 3	197 ± 3
C#CC(C)(C#N)CC=C	305 ± 9	-24 ± 3
C#CC(C)(C#N)C(=C)C	314 ± 9	-27 ± 3
C#CC(C)=C=N.C1=CC1	352 ± 3	306 ± 3

---

O=CN1C=CNC=C1
C1=C[C@H]2N=C[C@@H](N1)O2	277 ± 6	46 ± 6
O=C[N+]1=CCN=C[CH-]1	311 ± 10	115 ± 6
C#C.N=C/C=N/C=O	373 ± 5	252 ± 5

---

C=C(CC)C(F)=C=N
CCC1=C(F)C(=N)C1	125 ± 2	-45 ± 2
CC/C(C)=C(\F)C#N	149 ± 3	-129 ± 2
C=C(CC)C1(F)C=N1	253 ± 2	26 ± 2
C#CCC.NC#CF	356 ± 2	270 ± 2

---

CN/C=C(\CS)CCS
C=C(/C=N/C)CCS.S	118 ± 3	61 ± 3
C/N=C/C(CS)CCS	164 ± 3	-9 ± 3

---

C=CC1=C(CC)C(C)C1
C=CC(=C)/C(=C/C)CC	151 ± 2	-11 ± 2
C/C=C1/CC(C)/C1=C\C	170 ± 2	2 ± 2
C=C1/C(=C\CC)CC1C	312 ± 2	12 ± 2
C[C@H]1CC2=CCCC[C@@H]21	334 ± 8	-57 ± 2
C/C=C1/C[C@H]2C[C@@]12CC	365 ± 2	44 ± 2
CC1=C2C(=CC1)CC2C.[H][H]	486 ± 8	138 ± 2

---

CC[C@H]1C(C)=CC[C@@H]1C
C=C.CC1=CC(C)CC1	256 ± 2	112 ± 2
CC[C@@H]1[C@@H]2C[C@@H](C2)[C@@H]1C	336 ± 9	66 ± 2